Computed reactions, easiest found (gas phase, no zero-point energy; products apart)

Reactions of C=CSC(C)(Br)CSN
- Br.C=CS/C(C)=C\SN: Ea = 1.59 ± 0.03 eV   reaction energy 0.78 ± 0.03 eV  (loss of hydrogen bromide)
- C/C(Br)=C\SN.CC=S: Ea = 2.17 ± 0.03 eV   reaction energy 0.86 ± 0.03 eV
- C/C(Br)=C/SN.CC=S: Ea = 2.20 ± 0.03 eV   reaction energy 0.85 ± 0.03 eV
- C=C(Br)CSN.CC=S: Ea = 2.26 ± 0.03 eV   reaction energy 0.95 ± 0.03 eV
- C=C(Br)CSN.C=CS: Ea = 2.91 ± 0.09 eV   reaction energy 1.07 ± 0.03 eV
- CC1(Br)CSNCCS1: Ea = 3.34 ± 0.03 eV   reaction energy -0.59 ± 0.03 eV

Reactions of C/N=C(O)/C(N)=C1/NS1
- Cn1sc(=N)c(N)c1O: Ea = 0.57 ± 0.03 eV   reaction energy -1.48 ± 0.03 eV  ([1,5] shift of a group)
- C/N=C(\O)C1(N)SC1=N: Ea = 0.69 ± 0.09 eV   reaction energy -0.97 ± 0.03 eV  ([1,3] shift of a group)
- CN1C(O)=C(N)C12NS2: Ea = 1.93 ± 0.03 eV   reaction energy 0.69 ± 0.03 eV  (ring closure (ring of 4))